Lowest calculated barriers found (gas phase, electronic energies; products apart; closed-shell steps only; ±0.03 eV)

reaction, barrier, reaction energy (eV)
C=C(C)C(O)ON>>C=C(C)C=O.NO,2.01,0.43
C=C(C)C(O)ON>>CC1(C)OC1ON,2.86,0.40
BC1=C(C(=O)Cl)C1C#C>>BC(C#C)C#CC(=O)Cl,0.77,-0.16
BC1=C(C(=O)Cl)C1C#C>>Cl.[BH2-]=C1C(C#C)=C1C#[O+],2.46,1.63
BC1=C(C(=O)Cl)C1C#C>>BC1=C(C#C)C/1=C(\O)Cl,3.13,1.06